Computed reactions, easiest found (electronic energies, gas phase; reactants and products apart; closed-shell steps only)

Start: CN(C)C(=O)CC(C)(C)C
* CN(C)/C(O)=C/C(C)(C)C, barrier 277 ± 3 kJ/mol   ΔE 102 ± 3 kJ/mol
* C[NH+](C)/C([O-])=C/C(C)(C)C, barrier 288 ± 3 kJ/mol   ΔE 154 ± 3 kJ/mol
* C.C=C(C)CC(=O)N(C)C, barrier 389 ± 9 kJ/mol   ΔE 83 ± 3 kJ/mol
* CN(C)[C@@H]1O[C@@H]1C(C)(C)C, barrier 418 ± 9 kJ/mol   ΔE 171 ± 3 kJ/mol
* C.CC(C)=CC(=O)N(C)C, barrier 438 ± 3 kJ/mol   ΔE 76 ± 3 kJ/mol

Start: CC(=O)NCC=O.Cl
* CC(O)(Cl)NCC=O, barrier 46 ± 2 kJ/mol   ΔE 21 ± 2 kJ/mol
* CC(=O)Cl.NCC=O, barrier 79 ± 2 kJ/mol   ΔE 59 ± 2 kJ/mol
* CC(=O)NCC(O)Cl, barrier 103 ± 2 kJ/mol   ΔE -60 ± 2 kJ/mol
* CNC(C)=O.O=CCl, barrier 220 ± 2 kJ/mol   ΔE 12 ± 2 kJ/mol

Start: CCCN[C@@H]1CCN(C)[C@@H]1C
* C=CC(CCNC)NCCC, barrier 294 ± 3 kJ/mol   ΔE 77 ± 3 kJ/mol

Start: O=C1CC(S)C1
* C=C(O)CC=S, barrier 177 ± 2 kJ/mol   ΔE 25 ± 2 kJ/mol
* C=C=O.C=CS, barrier 200 ± 2 kJ/mol   ΔE 100 ± 2 kJ/mol
* C=CCC(=O)S, barrier 287 ± 2 kJ/mol   ΔE -33 ± 2 kJ/mol
* CC(=O)CC=S, barrier 294 ± 2 kJ/mol   ΔE -20 ± 2 kJ/mol
* CC(S)C=C=O, barrier 333 ± 2 kJ/mol   ΔE 3 ± 2 kJ/mol
* OC1=CC(S)C1, barrier 337 ± 2 kJ/mol   ΔE 56 ± 2 kJ/mol

Start: N#CCC(=O)CC1CO1
* N#CCC(=O)/C=C/CO, barrier 225 ± 3 kJ/mol   ΔE -45 ± 3 kJ/mol
* N#CCC(=O)/C=C\CO, barrier 229 ± 3 kJ/mol   ΔE -44 ± 3 kJ/mol
* N#CCC(=O)CCC=O, barrier 258 ± 9 kJ/mol   ΔE -103 ± 3 kJ/mol
* N#C/C=C(/O)CC1CO1, barrier 263 ± 3 kJ/mol   ΔE 23 ± 3 kJ/mol
* N#CC/C(O)=C\C1CO1, barrier 291 ± 3 kJ/mol   ΔE 46 ± 3 kJ/mol
* N#CC/C(O)=C/C1CO1, barrier 301 ± 3 kJ/mol   ΔE 16 ± 3 kJ/mol
* C=C=N.O=C=CC1CO1, barrier 324 ± 3 kJ/mol   ΔE 221 ± 3 kJ/mol
* N=C=CC(=O)CC1CO1, barrier 354 ± 3 kJ/mol   ΔE 83 ± 3 kJ/mol

Start: CC1C=CC1=N.N=C(O)C(=O)S
* C[C@@H]1C(=N)C[C@H]1NC(=O)C(=O)S, barrier 82 ± 4 kJ/mol   ΔE -165 ± 4 kJ/mol
* C[C@@H]1C[C@H](NC(=O)C(=O)S)C1=N, barrier 121 ± 4 kJ/mol   ΔE -167 ± 4 kJ/mol
* CC1=C[C@@H]([C@@](N)(O)C(=O)S)C1=N, barrier 145 ± 4 kJ/mol   ΔE -86 ± 4 kJ/mol

Start: CC#CCC=O.F
* CC#CCC(O)F, barrier 142 ± 2 kJ/mol   ΔE -56 ± 2 kJ/mol
* C/C=C(/F)CC=O, barrier 206 ± 2 kJ/mol   ΔE -98 ± 2 kJ/mol
* C/C(F)=C\CC=O, barrier 206 ± 2 kJ/mol   ΔE -103 ± 2 kJ/mol

Start: C=COC(=O)O.CCO/C=C/S
* C=COC(O)(O)C(C=S)OCC, barrier 144 ± 4 kJ/mol   ΔE 23 ± 4 kJ/mol
* O=C(O)OCCCCO/C=C/S, barrier 413 ± 4 kJ/mol   ΔE -110 ± 4 kJ/mol